Isomers by computed energy, kcal/mol (gas phase, electronic energies; best shapes found; ±0.7 kcal/mol)

isomer,energy
CC(=O)Cc1nnsc1N,0.0
CC1(c2nnsc2N)CO1,26.6
CC(C=O)[n+]1[c-]c(N)sn1,50.9
C=C(CO)[n+]1[c-]c(N)sn1,61.3
CC1([n+]2[c-]c(N)sn2)CO1,70.5
CC1(N2N=C=C(N)S2)CO1,83.0

---

isomer,energy
CN[SiH](C)/C=N/N,0.0
CN[SiH](C)CN=N,3.5
CN/[Si](C)=C/NN,31.3